Computed reactions, easiest found (gas phase, no zero-point energy; products apart; machine-learned potential, ±0.6 kcal/mol)

# CN(N)C(O)C/C=C/O

| product | barrier (kcal/mol) | reaction energy (kcal/mol) |
|---|---|---|
| C=CCO.CN(N)C=O | 48.4 | 5.3 |
| CN(N)C(O)CCC=O | 62.3 | -9.2 |
| CNN.O=CC/C=C/O | 79.7 | 17.7 |